Easiest reactions found, calculated (gas phase, electronic energies; products apart; machine-learned potential, ±0.5 kcal/mol)

**CSC(Br)=C(O)O**

| product | barrier (kcal/mol) | reaction energy (kcal/mol) |
|---|---|---|
| C[SH+]/C(Br)=C(\[O-])O | 28.5 | 25.5 |
| CSC(Br)=C=O.O | 53.7 | 20.4 |
| C.O=C(O)C(=S)Br | 57.9 | 4.2 |